Calculated reactions, lowest barriers found (gas phase, no zero-point energy; products apart; machine-learned potential, ±0.6 kcal/mol)

O=CNC(=S)Nc1ccncc1
→ O=C/N=C(/S)Nc1ccncc1: barrier 35 kcal/mol   ΔE = 16 kcal/mol
→ N=CO.S=C=Nc1ccncc1: barrier 38 kcal/mol   ΔE = 30 kcal/mol
→ O/C=N/C(=S)Nc1ccncc1: barrier 56 kcal/mol   ΔE = 13 kcal/mol
→ [O-]/C=N/C(=S)[NH2+]c1ccncc1: barrier 59 kcal/mol   ΔE = 39 kcal/mol
→ O=C[NH2+]/C([S-])=N/c1ccncc1: barrier 60 kcal/mol   ΔE = 44 kcal/mol
CS(=O)(=O)NC(=S)NF
→ CS(=O)(=O)/N=C1/NS1.F: barrier 25 kcal/mol   ΔE = -5 kcal/mol
→ CS(=O)(=O)N/C(S)=N\F: barrier 34 kcal/mol   ΔE = 5 kcal/mol
→ CS(=O)(=O)/N=C(/S)NF: barrier 41 kcal/mol   ΔE = 15 kcal/mol
→ CS(=O)(O)=NC(=S)NF: barrier 41 kcal/mol   ΔE = 17 kcal/mol
→ CS(=O)(=O)[NH2+]/C([S-])=N/F: barrier 48 kcal/mol   ΔE = 29 kcal/mol
→ CS(=N)(=O)O.FN=C=S: barrier 54 kcal/mol   ΔE = 50 kcal/mol
→ C=S(=O)(O)NC(=S)NF: barrier 71 kcal/mol   ΔE = 50 kcal/mol